Computed reactions, easiest found (gas phase, no zero-point energy; products apart; from a machine-learned potential)

CCC1CN1O
  CC/C(C)=N\O   barrier 228 ± 9 kJ/mol, ΔE -112 ± 2 kJ/mol
  C=NC(O)CC   barrier 242 ± 2 kJ/mol, ΔE -178 ± 2 kJ/mol
  CCC1=NC1.O   barrier 262 ± 9 kJ/mol, ΔE -64 ± 2 kJ/mol  (loss of water)
  CCC1C=N1.O   barrier 286 ± 2 kJ/mol, ΔE -42 ± 2 kJ/mol  (loss of water)
  CCN1CC1O   barrier 421 ± 2 kJ/mol, ΔE -115 ± 2 kJ/mol